Easiest reactions found, calculated (gas phase, no zero-point energy; products apart; machine-learned potential)

From C=C[C@@H]1OC[C@@H](P)[C@@H]1Cl

| product | barrier (kcal/mol) | reaction energy (kcal/mol) |
|---|---|---|
| C/C=C\[C@@H](Cl)[C@H](P)C=O | 53 ± 1 | -4 ± 1 |
| C=CC1C=C(P)CO1.Cl | 58 ± 1 | +16 ± 1 |
| C/C=C/[C@@H](Cl)[C@H](P)C=O | 78 ± 1 | -4 ± 1 |
| C=C=C[C@@H](Cl)[C@H](P)CO | 79 ± 1 | +22 ± 1 |
| C=C[C@H](O)[C@@H](Cl)C(=C)P | 79 ± 1 | +8 ± 1 |
| C=C[C@@H]1[C@@H](P)[C@@H]1Cl.C=O | 85 ± 2 | +36 ± 1 |
| C=C/C=C(/Cl)C(P)CO | 88 ± 1 | +7 ± 1 |

From COC(C)(O)Cl

| product | barrier (kcal/mol) | reaction energy (kcal/mol) |
|---|---|---|
| COC(C)=O.Cl | 15 ± 1 | -6 ± 1 |
| C=C(O)OC.Cl | 27 ± 1 | +20 ± 1 |
| CC(=O)Cl.CO | 43 ± 1 | +8 ± 1 |
| COC(O)CCl | 66 ± 1 | +6 ± 1 |
| C=C(Cl)OC.O | 75 ± 1 | +24 ± 1 |
| C=C(O)Cl.CO | 76 ± 1 | +28 ± 1 |